Substituent effects on [R]CNC(=O)Cc1ccco1, calculated (gas phase, no zero-point energy; closed-shell steps only; lowest routes found; machine-learned potential, ±0.8 kcal/mol)

R = carboxymethyl: O=C(O)CCNC(=O)Cc1ccco1 → Cc1ccco1.O=C=NCCC(=O)O

barrier, kcal/mol
C=C(C)CNC(=O)Cc1ccco1 → C=C(C)CN=C=O.Cc1ccco1: 86.4
CNC(=O)Cc1ccco1 → CN=C=O.Cc1ccco1: 86.6
O=C(O)CCNC(=O)Cc1ccco1 → Cc1ccco1.O=C=NCCC(=O)O: 87.0
CSCNC(=O)Cc1ccco1 → CSCN=C=O.Cc1ccco1: 87.3
O=C(Cc1ccco1)NCS → Cc1ccco1.O=C=NCS: 88.5
O=C(Cc1ccco1)NCF → Cc1ccco1.O=C=NCF: 89.2